Calculated relative energies of isomers, kcal/mol (gas phase, electronic energies; best shapes found; machine-learned potential, ±0.6 kcal/mol)

isomer,energy
C=N/C=C(/Br)C(C)(F)F,0
CC(F)(F)C1(Br)C=NC1,1
C/C(F)=C(Br)/C=N\CF,6
C/C(F)=C(Br)\C=N/CF,6

isomer,energy
C=NC=C=C(C=N)NC,0
C=NC#C/C(CN)=N\C,6
C=NC#C/C(=C\N)NC,7

isomer,energy
C1COC2=C(C1)SSC2,0
S=CC1=C(S)CCCO1,15
S=C1CCCO/C1=C/S,17
S/C=C1/OCCC=C1S,21
C=CCC(=S)C(=O)CS,22
C=CCC(=S)/C(O)=C\S,26
O=CCCC(S)=C=CS,37

isomer,energy
C=C[C@H]1CC[C@H]1/N=C/C,0
C/C=N\[C@@H](C)[C@@H]1C=CC1,6
C=CN[C@@H](C)[C@@H]1C=CC1,8
C=CN(C=C)C1CCC1,9
C=CN1[C@@H]2CC[C@@H]2[C@@H]1C,11